Calculated reactions and barriers (electronic energies, gas phase; reactants and products apart; machine-learned potential)

C[B:1](OCNO)[CH:2](N)[F:3]>>C[B-:1](OCNO)([CH:2]=[NH2+])[F:3]
broken C2-F3; formed B1-F3
barrier 9 ± 1 kcal/mol, reaction energy -12 ± 1 kcal/mol

NC(F)[B:2](OCN[OH:3])[CH3:1]>>NC(F)[B:2]1OCN[O:3]1.[CH4:1]
broken C1-B2, O3-H4; formed C1-H4, B2-O3
barrier 38 ± 1 kcal/mol, reaction energy -21 ± 1 kcal/mol

CB(O[CH2:1][NH:2][OH:3])C(N)F>>CB(O[CH:1]=[NH:2])C(N)F.[OH2:3]
broken C1-H4, N2-O3; formed O3-H4
barrier 64 ± 1 kcal/mol, reaction energy -29 ± 1 kcal/mol

CB(O[CH2:1][NH:2][OH:3])C(N)F>>CB(O[C@H:1]([NH2:2])[OH:3])[C@@H](N)F
broken C1-H4, N2-O3; formed C1-O3, N2-H4
barrier 73 ± 1 kcal/mol, reaction energy -43 ± 1 kcal/mol

CB(C(N)F)[O:1][CH2:2][NH:3][OH:4]>>CB(C(N)F)[O:1][NH:3][CH2:2][OH:4]
broken O1-C2, N3-O4; formed O1-N3, C2-O4
barrier 75 ± 1 kcal/mol, reaction energy 2 ± 1 kcal/mol

* * *

CC1=[C:1]2[C][S:2][C:3](=O)[CH:4]12>>CC(=[C:1]=C=[S:2])[CH:4]=[C:3]=O
broken C1-C4, S2-C3
barrier 13 ± 1 kcal/mol, reaction energy -55 ± 1 kcal/mol

C[C:1]1=[C:2]2[C:3]SC(=O)[CH:4]12>>C[C:1]#[C:2][C:3]1=[CH:4]C(=O)S1
broken C1-C4, C2-C4; formed C3-C4
barrier 20 ± 1 kcal/mol, reaction energy -57 ± 1 kcal/mol

* * *

CNC[C@@H](N)[C@:1](C)([OH:2])[Cl:3]>>CNCC(N)[C:1](C)=[O:2].[ClH:3]
broken C1-Cl3, O2-H4; formed Cl3-H4
barrier 30 ± 1 kcal/mol, reaction energy 13 ± 1 kcal/mol

CNC[C@@H:1](N)[C@@:2](C)(Cl)[OH:3]>>CNC[CH2:1]N.C[C:2](Cl)=[O:3]
broken C1-C2, O3-H4; formed C1-H4
barrier 96 ± 1 kcal/mol, reaction energy 15 ± 1 kcal/mol

* * *

F/C(C(=[S:1])[O:2][N:3]=S)=C1\CNO1>>F/C(C([S:1][N:3]=S)=[O:2])=C1\CNO1
broken O2-N3; formed S1-N3
barrier 4 ± 1 kcal/mol, reaction energy -29 ± 2 kcal/mol

* * *

C1=C[CH2:3]C=[CH:4]C1.CP(Br)/[N:2]=[CH:1]/C>>CP(Br)[NH:2][C@@H:1](C)[C@H:4]1C=[CH:3]C=CC1
broken C3-H5; formed C1-C4, N2-H5
barrier 32 ± 1 kcal/mol, reaction energy -22 ± 1 kcal/mol

C1=C[CH2:3]C=[CH:4]C1.CP(Br)/[N:2]=[CH:1]/C>>CP(Br)[N:2]([CH2:1]C)[CH:4]1C=[CH:3]C=CC1
broken C3-H5; formed C1-H5, N2-C4
barrier 38 ± 1 kcal/mol, reaction energy -14 ± 1 kcal/mol

C1=CC[CH:4]=[CH:3]C1.CP(Br)/[N:2]=C/[CH3:1]>>CP(Br)[N:2](C=[CH2:1])[CH:3]1CC=CC[CH2:4]1
broken C1-H5; formed N2-C3, H5-C4
barrier 39 ± 1 kcal/mol, reaction energy -13 ± 1 kcal/mol

* * *

C1=C[N:1]2[CH2:2]N(C1)[S:3][NH:4]2>>C(=C/[N:1]=[NH:4])/C[N+](=[CH2:2])[S-:3]
broken N1-C2, S3-N4
barrier 28 ± 1 kcal/mol, reaction energy 19 ± 1 kcal/mol

C1=[CH:1]CN2C[N:2]1[NH:4][S:3]2>>C1=[N:2]CN2C[CH:1]1[S:3]2=[NH:4]
broken N2-N4; formed C1-S3
barrier 30 ± 1 kcal/mol, reaction energy 11 ± 1 kcal/mol

C1=C[N:1]2CN(C1)S[NH:2]2>>C1=C[N-:1]CN([S+]=[NH:2])C1
broken N1-N2
barrier 30 ± 1 kcal/mol, reaction energy 21 ± 2 kcal/mol

C1N2C[CH:1]=[CH:2]N1[NH:4][S:3]2>>C1N2C[CH:1]3[CH2:2]N1[N:4]=[S:3]23
broken N4-H5; formed C1-S3, C2-H5
barrier 63 ± 1 kcal/mol, reaction energy 21 ± 1 kcal/mol

C1=C[CH2:2][N:1]2CN1N[S:3]2>>C1=C[CH:2]=[NH+:1]CN1N[S-:3]
broken N1-S3, C2-H4; formed N1-H4
barrier 74 ± 2 kcal/mol, reaction energy 12 ± 2 kcal/mol